Loss of water, calculated (electronic energies, gas phase; products apart; closed-shell steps only; ±3 kJ/mol)

reaction energy in kJ/mol
C=CB[C@@H](C(O)O)[C@H](F)Br | C=CB[C@@H](C=O)[C@H](F)Br.O | +48
O=C(O)CCC(Br)c1ccco1 | O.O=C=CCC(Br)c1ccco1 | +163
CP(C)CC(Br)CC(=O)O | CP(C)CC(Br)C=C=O.O | +155
C[C@@H]1C[C@H](Br)[C@H](N)[C@@](C)(O)C1 | C=C1C[C@H](C)C[C@H](Br)[C@@H]1N.O | +65
C[SiH2]/C(Cl)=C(/C)O | C=C=C(Cl)[SiH2]C.O | +131
CCN(CC(N)(O)CCl)OC | CCN(C/C(N)=C/Cl)OC.O | +63